Computed reactions and their energies (electronic energies, gas phase; from a machine-learned potential, ±0.03 eV)

reaction, reaction energy (eV)
CCC(C)=C=C1OC1CN >> CC/C(C)=C1\C(=O)C1CN  -0.73
CCC(C)=C=C1OC1CN >> C/C=C(\C)C#CC(O)CN  -0.91
CCC(C)=C=C1OC1CN >> C=C(C#CC(O)CN)CC  -0.87
CCC(C)=C=C1OC1CN >> C=C(C#COCCN)CC  -0.09